Calculated reactions, lowest barriers found (gas phase, electronic energies; reactants and products apart; ±0.04 eV)

From C#[N+][O-].O=C(O)CC1=CC(=O)OC1=O
  O=C(O)C[C@@]12ON=C[C@@H]1C(=O)OC2=O   barrier 0.46 eV   ΔE -1.77 eV
  O=C(O)CC1=CC2(OC=NO2)OC1=O   barrier 0.81 eV   ΔE -1.21 eV
  O=C(O)CC1=CC(=O)OC12OC=NO2   barrier 0.82 eV   ΔE -1.21 eV
  O=C(O)C/C1=C/C(=O)O/N=C\OC1=O   barrier 1.81 eV   ΔE -0.51 eV
  C#N.O=C(O)Cc1cc(=O)ooc1=O   barrier 3.17 eV   ΔE 0.67 eV